Loss of hydrogen fluoride, calculated (gas phase, electronic energies; products apart; closed-shell steps only)

barrier, reaction energy in kJ/mol
CC/N=C(SF)/C(C)=C\NC>>C/C=N/C(=S)/C(C)=C\NC.F  247 ± 10  -69 ± 3
OCN(F)C1=CC=C(Cl)CS1>>F.O/C=N\C1=CC=C(Cl)CS1  189 ± 9  -185 ± 3
CC1=NC(C)(F)OCC1>>C=C1N=C(C)CCO1.F  196 ± 3  90 ± 3
CC(S)(C(=N)F)N1CC1>>CC(S)(C#N)N1CC1.F  215 ± 3  22 ± 3
CC[C@@](C)(Cl)C[C@](N)(O)F>>CCC(C)(Cl)/C=C(/N)O.F  161 ± 3  85 ± 3
O=C1NNCCC1F>>F.O=C1C=CCNN1  276 ± 2  34 ± 2
OC1COC1(F)F>>F.OC1=C(F)OC1  295 ± 2  169 ± 2